Computed reactions, easiest found (electronic energies, gas phase; products apart)

reaction, reaction energy, barrier (kcal/mol)
CCC(C)(C)OC(C)F >> C=COC(C)(C)CC.F  21.5 ± 0.6  52.1 ± 0.6
CCC(C)(C)OC(C)F >> CC(O)F.CC=C(C)C  15.9 ± 0.6  67.8 ± 0.6
CCC(C)(C)OC(C)F >> CC(=O)F.CCC(C)C  -2.8 ± 0.6  88.0 ± 2.1
CCC(C)(C)OC(C)F >> C=C(C)OC(C)F.CC  21.2 ± 0.6  113.8 ± 0.6
C1=NOC2=CC12 >> C#N.O=C1C=C1  -46.8 ± 0.4  5.1 ± 0.4